Calculated reactions, lowest barriers found (gas phase, no zero-point energy; relative to separate molecules; products apart, ions in contact; closed-shell steps only; from a machine-learned potential)

Reactions of COC(C)C(C)=C=C(O)F
1. COC(C)/C(C)=C\C(=O)F; Ea = 40.4 ± 0.7 kcal/mol   energy change -41.6 ± 0.7 kcal/mol  ([1,3] hydrogen shift)
2. C/C=C(C)\C=C(\O)F.C=O; Ea = 43.3 ± 0.7 kcal/mol   energy change -7.5 ± 0.7 kcal/mol  (loss of formaldehyde)
3. COC(C)C(C)=C=C=O.F; Ea = 45.5 ± 0.7 kcal/mol   energy change 1.9 ± 0.7 kcal/mol  (loss of hydrogen fluoride)
4. C.COC(C)C#CC(=O)F; Ea = 70.6 ± 0.7 kcal/mol   energy change -0.5 ± 0.7 kcal/mol  (loss of methane)
5. CC#CC(=O)F.C[CH-][OH+]C; Ea = 76.7 ± 0.7 kcal/mol   energy change 87.0 ± 0.7 kcal/mol

Reactions of CCCC(Cl)(Cl)C(C)N
1. CC/C=C(\Cl)C(C)N.Cl; Ea = 49.3 ± 0.6 kcal/mol   energy change 16.4 ± 0.6 kcal/mol  (loss of hydrogen chloride)
2. CCC/C(Cl)=C(\C)N.Cl; Ea = 55.0 ± 0.7 kcal/mol   energy change 11.2 ± 0.6 kcal/mol  (loss of hydrogen chloride)
3. CCC/C(Cl)=C(/C)N.Cl; Ea = 56.1 ± 0.7 kcal/mol   energy change 13.7 ± 0.6 kcal/mol  (loss of hydrogen chloride)
4. C=CC(Cl)(Cl)CCC.N; Ea = 79.4 ± 0.6 kcal/mol   energy change 22.2 ± 0.6 kcal/mol  (loss of ammonia)
5. C=CN.CCCC(Cl)Cl; Ea = 85.6 ± 0.6 kcal/mol   energy change 24.9 ± 0.6 kcal/mol
6. CC=N.CCCC(Cl)Cl; Ea = 100.3 ± 0.6 kcal/mol   energy change 21.9 ± 0.6 kcal/mol

Reactions of PN1O[C@H]2C=C[C@@H]1C2
1. C1=C[C@@H]2C[C@H]1O[PH2]=N2; Ea = 41.3 ± 2.1 kcal/mol   energy change -46.2 ± 0.6 kcal/mol  ([1,2] shift of a group)
2. O[C@H]1C=C[C@@H](N=P)C1; Ea = 45.9 ± 0.6 kcal/mol   energy change -37.3 ± 0.6 kcal/mol
3. C1[C@H]2C[C@@H]3PN2O[C@H]13; Ea = 51.7 ± 0.7 kcal/mol   energy change -6.7 ± 0.6 kcal/mol
4. C/C([O-])=C\C=C/[N+]#[PH2]; Ea = 57.6 ± 2.1 kcal/mol   energy change -37.9 ± 0.6 kcal/mol

Reactions of CC1=C(C=S)CBC1
1. B1CC2=CSCC2C1; Ea = 62.9 ± 2.1 kcal/mol   energy change -7.1 ± 0.6 kcal/mol
2. C=C1CBCC12CS2; Ea = 64.5 ± 2.1 kcal/mol   energy change 6.3 ± 0.6 kcal/mol

Reactions of OCC=C=C(Cl)CO
1. C#CC(Cl)CO.C=O; Ea = 47.4 ± 0.6 kcal/mol   energy change 20.2 ± 0.6 kcal/mol  (loss of formaldehyde)
2. C=O.OCCC#CCl; Ea = 50.5 ± 0.6 kcal/mol   energy change 25.1 ± 0.6 kcal/mol  (loss of formaldehyde)
3. O=CC/C=C(/Cl)CO; Ea = 54.9 ± 0.6 kcal/mol   energy change -24.3 ± 0.6 kcal/mol
4. Cl.OC=C=C=CCO; Ea = 63.4 ± 0.6 kcal/mol   energy change 20.4 ± 0.6 kcal/mol  (loss of hydrogen chloride)
5. OCC1=C(Cl)C1CO; Ea = 67.6 ± 2.1 kcal/mol   energy change 17.5 ± 0.6 kcal/mol
6. OC/C=C/C1(Cl)CO1; Ea = 71.2 ± 2.1 kcal/mol   energy change -2.8 ± 0.6 kcal/mol
7. OCC1=C(Cl)CCO1; Ea = 82.2 ± 0.6 kcal/mol   energy change -25.2 ± 0.6 kcal/mol
8. C=O.OCC=C=CCl; Ea = 87.7 ± 0.6 kcal/mol   energy change 21.5 ± 0.6 kcal/mol  (loss of formaldehyde)

Reactions of C=CC(C)(C)C(=O)C=O
1. CC1(C)CCC(=O)C1=O; Ea = 52.5 ± 0.4 kcal/mol   energy change -22.5 ± 0.4 kcal/mol
2. CC(C)=CCOC=C=O; Ea = 53.6 ± 0.4 kcal/mol   energy change 27.4 ± 0.4 kcal/mol  ([3,3] sigmatropic shift)
3. CC1C(=O)C(=O)C1(C)C; Ea = 65.8 ± 2.1 kcal/mol   energy change -5.6 ± 0.4 kcal/mol

Reactions of CC12O[S+]1[C-]2C(Br)Br.S=C1OC1Br
1. C[C@]1(S[C@H]2O[C@@H]2Br)OSC1=C(Br)Br; Ea = 27.2 ± 1.0 kcal/mol   energy change -18.4 ± 0.9 kcal/mol
2. C=C1OS[C@]1(S[C@@H]1O[C@H]1Br)C(Br)Br; Ea = 30.9 ± 0.9 kcal/mol   energy change -10.8 ± 0.9 kcal/mol

Reactions of CC(C)(C=N)SOP
1. CC1(C)SOPC1N; Ea = 45.1 ± 2.1 kcal/mol   energy change -16.4 ± 0.6 kcal/mol
2. CC1(C)CNPOS1; Ea = 56.7 ± 0.6 kcal/mol   energy change -31.1 ± 0.6 kcal/mol
3. CC(C)C=N.P=[O+][S-]; Ea = 61.1 ± 2.1 kcal/mol   energy change 43.5 ± 2.1 kcal/mol
4. C[C-](C)[S+](C=N)OP; Ea = 65.8 ± 0.6 kcal/mol   energy change 33.8 ± 0.6 kcal/mol  ([1,2] shift of a group)

Reactions of CNC1=C(C(C)=O)C1
1. CNC1=CC/1=C(/C)O; Ea = 53.8 ± 0.6 kcal/mol   energy change 22.8 ± 0.6 kcal/mol  ([1,5] hydrogen shift)
2. C=C(O)C1=C(NC)C1; Ea = 65.8 ± 0.6 kcal/mol   energy change 13.3 ± 0.6 kcal/mol  ([1,3] hydrogen shift)
3. CC(=O)[C@]12C[C@H]1N2C; Ea = 72.8 ± 0.6 kcal/mol   energy change 11.6 ± 0.6 kcal/mol
4. CN=C=C(C)C(C)=O; Ea = 73.4 ± 0.6 kcal/mol   energy change -26.9 ± 0.6 kcal/mol

Reactions of C=CCPNOC(N)=C=S
1. C=CC.NC(=C=S)ON=P; Ea = 39.8 ± 0.7 kcal/mol   energy change 24.8 ± 0.7 kcal/mol  (loss of propene)

Reactions of C#CC#CC(C)(C)C=C
1. CC1(C)C2=C=C=CCC21; Ea = 53.6 ± 0.4 kcal/mol   energy change 48.9 ± 0.4 kcal/mol
2. C=C=C=C1C(=C)C1(C)C; Ea = 92.8 ± 0.4 kcal/mol   energy change 18.8 ± 0.4 kcal/mol

Reactions of OCC([SiH3])C=[OH+]
1. O/C=C\C[OH+][SiH3]; Ea = 15.4 ± 0.5 kcal/mol   energy change -8.8 ± 0.4 kcal/mol  ([1,3] shift of a group)
2. OC/C=C\[OH+][SiH3]; Ea = 26.4 ± 0.4 kcal/mol   energy change -6.5 ± 0.4 kcal/mol  ([1,3] shift of a group)
3. O.[SiH3]C1C=[O+]C1; Ea = 54.0 ± 0.4 kcal/mol   energy change 23.8 ± 0.4 kcal/mol  (loss of water)